Lowest calculated barriers found (gas phase, electronic energies; relative to separate molecules; machine-learned potential)

reactant: C/C=C/C(F)=S.C=CC(=C)SN
product: C=C(SN)[C@H]1C[C@@H](C)C=C(F)S1
barrier: 12.8 ± 0.8 kcal/mol
reaction energy: -29.8 ± 0.8 kcal/mol

reactant: C/C=C/C(F)=S.C=CC(=C)SN
product: C=C/C(CC(C)/C=C(\F)[S-])=[S+]\N
barrier: 23.1 ± 2.2 kcal/mol
reaction energy: 12.6 ± 2.2 kcal/mol

reactant: C/C=C/C(F)=S.C=CC(=C)SN
product: C=C=C(CC(F)(S)/C=C/C)SN
barrier: 27.6 ± 0.8 kcal/mol
reaction energy: 0.8 ± 0.8 kcal/mol

reactant: C/C=C/C(F)=S.C=CC(=C)SN
product: C=CC(=C)SNC(F)(S)/C=C/C
barrier: 29.9 ± 0.8 kcal/mol
reaction energy: -11.2 ± 0.8 kcal/mol

reactant: C/C=C/C(F)=S.C=CC(=C)SN
product: C=C[C@H](C(F)=S)[C@H](C)C(=C)SN
barrier: 34.4 ± 0.8 kcal/mol
reaction energy: -16.5 ± 0.8 kcal/mol

reactant: C/C=C/C(F)=S.C=CC(=C)SN
product: C=CC(CCC(=C)SN)C(F)=S
barrier: 34.6 ± 0.8 kcal/mol
reaction energy: -15.9 ± 0.8 kcal/mol